Loss of hydrogen chloride, calculated reaction energy (gas phase, electronic energies; products apart; closed-shell steps only; from a machine-learned potential, ±0.6 kcal/mol)

reaction energy in kcal/mol
C[C@](Cl)(C#N)O[C@]1(P)CN1 → C=C(C#N)OC1(P)CN1.Cl: +14
C[C@H]([C@H](C)Cl)[C@H](N)C=O → C/C=C(\C)C(N)C=O.Cl: +18
CC1(N)OCC=C1CCl → C=C(/C=C\O)C(C)=N.Cl: +15
C[C@H](NO)[C@@H](S)CCCl → C=C[C@H](S)[C@H](C)NO.Cl: +20
CC[C@H](C#COC)[C@@H](S)Cl → CCC(C#COC)C=S.Cl: +17
C=CC[C@H]1C[C@@H](Cl)N1C → C=CCC1C=CN1C.Cl: +28